Isomers by computed energy, kJ/mol (gas phase, electronic energies; best shapes found; ±2 kJ/mol)

CC(O)N(C)C=S  0
C[C@H]1O[C@@H](S)N1C  105
CC1OC([S-])[NH+]1C  167